[1,4] shift of a group: 4 computed examples (gas phase, electronic energies; closed-shell steps only; from a machine-learned potential)

(reaction energy, barrier; kcal/mol)
C=C(OC)C(=S)Br → C=C([O-])/C(Br)=[S+]\C: 24.6 ± 2.1, 63.9 ± 0.5
C/[O+]=C\C1CO1 → C[O+]1CC1C=O: 4.3 ± 0.2, 38.5 ± 0.3
S/C=C\C1CC1 → C1=C[SH+]CC[CH-]1: 26.4 ± 0.4, 54.3 ± 2.0
C=NN=C1CC1 → C=C1C[N+](=C)[N-]1: 3.6 ± 0.5, 40.0 ± 2.1